Calculated start, saddle point and product (electronic energies, gas phase; machine-learned potential, ±0.5 kcal/mol)

CC=C=C(CC)OCO → C/C=C/C(=O)CC.C=O (loss of formaldehyde)

Start (Å)
C 1.889 -2.079 -0.771
C 0.619 -1.496 -1.328
C -0.108 -0.588 -0.721
C -0.799 0.300 -0.040
C -1.842 -0.047 0.976
C -1.416 0.348 2.387
O -0.645 1.657 -0.169
C 0.290 2.069 -1.145
O 1.612 1.843 -0.773
H 2.722 -1.922 -1.456
H 1.784 -3.157 -0.636
H 2.134 -1.634 0.191
H 0.298 -1.871 -2.297
H -2.764 0.469 0.706
H -2.031 -1.118 0.920
H -2.201 0.110 3.104
H -0.514 -0.187 2.677
H -1.212 1.415 2.442
H 0.051 1.564 -2.085
H 0.164 3.142 -1.231
H 1.787 0.903 -0.874

Saddle point (Å), 30 kcal/mol above the start
C 2.029 -2.087 -0.803
C 0.676 -1.454 -0.812
C 0.433 -0.216 -0.367
C -0.774 0.468 -0.179
C -1.866 -0.044 0.705
C -1.460 0.008 2.179
O -0.917 1.682 -0.590
C 0.405 2.369 -1.158
O 1.454 2.042 -0.446
H 2.369 -2.290 -1.819
H 1.996 -3.046 -0.282
H 2.756 -1.444 -0.313
H -0.122 -2.040 -1.265
H -2.757 0.560 0.532
H -2.073 -1.076 0.416
H -2.276 -0.345 2.807
H -0.588 -0.619 2.357
H -1.215 1.027 2.472
H 0.371 2.012 -2.194
H 0.108 3.411 -1.069
H 1.276 0.803 -0.296

Product (Å), -13 kcal/mol from the start
C 1.999 -2.191 -0.380
C 0.680 -1.510 -0.230
C 0.500 -0.191 -0.369
C -0.798 0.499 -0.237
C -2.024 -0.261 0.211
C -2.041 -0.404 1.734
O -0.864 1.700 -0.453
C 1.308 3.289 -1.133
O 2.369 2.769 -0.886
H 1.957 -2.934 -1.177
H 2.264 -2.720 0.535
H 2.787 -1.477 -0.610
H -0.168 -2.146 0.001
H -2.888 0.311 -0.121
H -2.062 -1.242 -0.260
H -2.948 -0.909 2.060
H -1.184 -0.977 2.087
H -2.008 0.577 2.207
H 0.805 3.146 -2.099
H 0.796 3.936 -0.408
H 1.338 0.455 -0.599

Changing bonds at start, saddle and product (Å; atoms numbered as listed): O7–C8 1.41, 1.59, 2.78; O9–H21 0.96, 1.26, 2.55; C3–H21 2.42, 1.32, 1.08